Isomers by computed energy, kJ/mol (electronic energies, gas phase; best shapes found; ±2 kJ/mol)

C=CC=C=C(C)SN < C=CC(C#CC)SN < CC#CC1(SN)CC1 < C=C=C1[C@@H](C)[C@@H]1SN
0, 16, 29, 80